Calculated reactions, lowest barriers found (gas phase, no zero-point energy; reactants and products apart)

**C#N.C[Si](C)(Cl)CC(=O)O**
  C[Si](C)(Cl)CC(=O)OC=N   ΔE -4 ± 1 kcal/mol; Ea = 23 ± 1 kcal/mol
  C=C(O)O/C=N\[Si](C)(C)Cl   ΔE +9 ± 1 kcal/mol; Ea = 40 ± 1 kcal/mol
  C[Si](C)(Cl)/C=C(/O)OC=N   ΔE +20 ± 1 kcal/mol; Ea = 43 ± 1 kcal/mol
  C[Si](C)(Cl)/N=C\CC(=O)O   ΔE -15 ± 1 kcal/mol; Ea = 67 ± 1 kcal/mol
  C.C[Si](Cl)(C#N)CC(=O)O   ΔE -9 ± 1 kcal/mol; Ea = 72 ± 1 kcal/mol
  C[Si](Cl)(CC=N)CC(=O)O   ΔE -7 ± 1 kcal/mol; Ea = 85 ± 2 kcal/mol
**C#N.CN(C)C[Si](C)(C)Cl**
  CN(C)C[Si](C)(C)/N=C\Cl   ΔE +8 ± 1 kcal/mol; Ea = 46 ± 1 kcal/mol
  [CH2-][N+](C)(C=N)C[Si](C)(C)Cl   ΔE +50 ± 1 kcal/mol; Ea = 51 ± 1 kcal/mol
  C/N=C\N(C)C[Si](C)(C)Cl   ΔE -8 ± 1 kcal/mol; Ea = 75 ± 1 kcal/mol
  CN(C)C(C=N)[Si](C)(C)Cl   ΔE -8 ± 1 kcal/mol; Ea = 90 ± 1 kcal/mol